Calculated reactions, lowest barriers found (electronic energies, gas phase; products apart; ±0.8 kcal/mol)

Reactions of CS(=O)(=O)C[C@](N)(O)[C@H]1CO1
→ C=S(C)(=O)O.NC(=O)C1CO1: reaction energy +42 kcal/mol   Ea = 41 kcal/mol
→ C=S(C)(=O)O.N=C(O)C1CO1: reaction energy +55 kcal/mol   Ea = 58 kcal/mol